Calculated reaction energies (electronic energies, gas phase; reactants and products apart; closed-shell steps only)

Reactant: C=C1C[C@@H](ON)[C@]1(C)OCC
Product: CC1=C(C)C(ON)C1.CC=O
Reaction energy: 20 ± 3 kJ/mol


Reactant: Br.COc1ccc(C2CO2)cc1
Product: CO[C@@]1(Br)C=CC([C@H]2CO2)=CC1
Reaction energy: 49 ± 4 kJ/mol

Reactant: Br.COc1ccc(C2CO2)cc1
Product: CO[C@]1(Br)C=C[C@H]([C@@H]2CO2)C=C1
Reaction energy: 65 ± 4 kJ/mol

Reactant: Br.COc1ccc(C2CO2)cc1
Product: COC1=CC=C([C@@H]2CO2)[C@@H](Br)C1
Reaction energy: 35 ± 4 kJ/mol

Reactant: Br.COc1ccc(C2CO2)cc1
Product: CO[C@H]1C=C[C@@](Br)([C@@H]2CO2)C=C1
Reaction energy: 81 ± 4 kJ/mol

Reactant: Br.COc1ccc(C2CO2)cc1
Product: COC1=CC[C@@](Br)([C@@H]2CO2)C=C1
Reaction energy: 51 ± 4 kJ/mol


Reactant: C[Si]1(F)C=N1.O=CNC(=O)F
Product: C[Si]1(F)C=N1.O=C(F)/N=C/O
Reaction energy: 54 ± 3 kJ/mol

Reactant: C[Si]1(F)C=N1.O=CNC(=O)F
Product: C[Si@@]1(F)N[C@H]1O[C]NC(=O)F
Reaction energy: 92 ± 3 kJ/mol


Reactant: O=CC1CO1.O=CO
Product: O=CO[C@@H](O)[C@H]1CO1
Reaction energy: -49 ± 1 kJ/mol

Reactant: O=CC1CO1.O=CO
Product: O=CO[C@@H](O)[C@@H]1CO1
Reaction energy: -49 ± 1 kJ/mol

Reactant: O=CC1CO1.O=CO
Product: OC(O)O/C=C1\CO1
Reaction energy: 82 ± 2 kJ/mol

Reactant: O=CC1CO1.O=CO
Product: O=C(OCO)C1CO1
Reaction energy: -55 ± 1 kJ/mol

Reactant: O=CC1CO1.O=CO
Product: O=C(C(O)O)C1CO1
Reaction energy: -11 ± 1 kJ/mol

Reactant: O=CC1CO1.O=CO
Product: O=COC1CO1.[CH]O
Reaction energy: 302 ± 1 kJ/mol


Reactant: C=COC.[SiH3]C1CO1
Product: CO[C@@H]1C[C@H]1CO[SiH3]
Reaction energy: -213 ± 2 kJ/mol

Reactant: C=COC.[SiH3]C1CO1
Product: COCC[SiH2]C1CO1
Reaction energy: -118 ± 2 kJ/mol

Reactant: C=COC.[SiH3]C1CO1
Product: C=C.CO[SiH2]C1CO1
Reaction energy: -140 ± 2 kJ/mol

Reactant: C=COC.[SiH3]C1CO1
Product: CO[C@@H](C)[SiH2][C@H]1CO1
Reaction energy: -102 ± 2 kJ/mol

Reactant: C=COC.[SiH3]C1CO1
Product: C.C=CO[SiH2]C1CO1
Reaction energy: -177 ± 2 kJ/mol


Reactant: N=C1C[C@@H](O)N2C[C@H]12
Product: N=C(CC=O)C1CN1
Reaction energy: 33 ± 2 kJ/mol

Reactant: N=C1C[C@@H](O)N2C[C@H]12
Product: N[C@]12C[C@@H](O)N3[C@H]1[C@@H]32
Reaction energy: 123 ± 2 kJ/mol